[1,6] hydrogen shift: 5 computed examples (electronic energies, gas phase; closed-shell steps only; machine-learned potential, ±3 kJ/mol)

(barrier; kJ/mol)
- C[C@@]1(C(=[NH2+])O)[BH2-][C@@H]1C#N → C[C@@]1(C(N)=O)[BH2-][C@@H]1C#[NH+]: 116
- CCC(=C/SC)/N=C1\CC1=N → C=[S+][CH-]/C(CC)=N\C1CC1=N: 135
- CC1=CN=C=CC1 → CC1C=C[C]N=C1: 213
- CON=C=C(Cl)C1=CC1 → CON[C]C(Cl)=C1C=C1: 249
- CC1=CN=C=CC1 → C=C1C=N[C]CC1: 301